Isomers by computed energy, kcal/mol (electronic energies, gas phase; best shapes found; machine-learned potential, ±0.5 kcal/mol)

isomer,energy
CC1C(O)=CN=C1O,0.0
CC/C(O)=N\C#CO,41.4
C/C=C1/N[C]C(O)O1,43.0
C/C=C(\O)[NH+]=C=C[O-],50.8
CC1C(O)=[C-][NH+]=C1O,54.9
C/C=C(\O)NC#CO,57.2

isomer,energy
CC1=CCC(O)N1,0.0
C/C(N)=C/CC=O,3.1
C/C(N)=C/C=C/O,10.3
CC(=N)[C@@H]1C[C@@H]1O,16.8
C[C@@]1(N)O[C@@H]2C[C@@H]21,33.0

isomer,energy
N#C/C=C/O[SiH3],0.0
N#CC(=O)C[SiH3],16.1
N#C[C@@H]1O[C@H]1[SiH3],43.8
N#CC(O)C=[SiH2],46.5
N#C[CH-]/[O+]=C\[SiH3],78.2

isomer,energy
C/P=C(/C)C#N,0.0
CP1CC1C#N,0.2
C=PCCC#N,7.7
C=PCC=C=N,34.1

isomer,energy
CC/N=C(/C)C(F)=S,0.0
C/C=N/C(C)=C(/F)S,0.4
CC1=N[C@@H](C)[C@@]1(F)S,3.9
C=C/N=C(/C)C(F)S,6.0

isomer,energy
O=CCC(Br)=C=CS,0.0
C=COC(Br)=C=CS,20.1
C=COC(S)C#CBr,28.1